Isomers by computed energy, kJ/mol (electronic energies, gas phase; best shapes found; from a machine-learned potential)

O/N=C\C1=CCO1  0
O=N/C=C1\CCO1  13 ± 2
O=NC=C=CCO  66 ± 2

CN[Si@H]1C[C@@H](BO)S1  0
CN[SiH2]CC(=S)BO  115 ± 2
CN1[SiH2]CC(BO)S1  124 ± 2
CN[SiH2]/C=C(\S)BO  131 ± 2

CC(=S)/C(C)=C(/C)[SiH3]  0
CSC(C)=C=C(C)[SiH3]  51 ± 2
C=[S+][C-](C)/C=C(\C)[SiH3]  139 ± 2

C=C(F)C/C(Cl)=N\S  0
C=C(F)CS/N=C/Cl  8 ± 9
C=C(F)CC(Cl)N=S  77 ± 9

C=NC(O)(CC)C(C)C  0
CC/C(=N/CO)C(C)C  5 ± 3
CCC(NCO)=C(C)C  13 ± 3
C/C=C(/NCO)C(C)C  17 ± 3

Cc1cc(Cl)c(F)s1  0
C=C1C=CC(F)(Cl)S1  37 ± 2
FC1=C(Cl)CC=CS1  56 ± 2
C=C1CC(Cl)=C(F)S1  69 ± 2
C=C/C=C(/Cl)C(F)=S  99 ± 2
C=C=CC(Cl)C(F)=S  165 ± 3